Lowest calculated barriers found (electronic energies, gas phase; relative to separate molecules; closed-shell steps only; machine-learned potential, ±4 kJ/mol)

reaction, reaction energy, barrier (kJ/mol)
C=C1SCN1C.C=N[Si](C)(C)Cl -> C=CSCN(C)/C=N/[Si](C)(C)Cl | -150 | 293